[1,5] hydrogen shift: 11 computed examples (gas phase, electronic energies; closed-shell steps only; from a machine-learned potential, ±2 kJ/mol)

barrier, reaction energy in kJ/mol
C[C@@H](N)C#C[C@H](N)O | CC([NH3+])C#C[C-](N)O | 265 | 243
C=CC#CC(C)F | CC=C=C=C(C)F | 299 | 26
C/N=C(/C)C(F)=C=CP | CN/C(C)=C(/F)C#CP | 214 | -21
C/C(=C/N=O)CBr | CC(/C=N\O)=C\Br | 103 | -44
CN=C=C=CC(C)C | CNC#CC=C(C)C | 282 | -17
C=C1CC=CC(=C(C)C)C1Cl | C=C1C=CC=C(C(C)C)C1Cl | 298 | -9
CC(=O)C[C+](C)C1C=CCC1 | C=C(CC(C)=[OH+])C1C=CCC1 | 18 | -30
CC1O/C(=C/N)C1=O | CC1OC(C=N)=C1O | 99 | 65
CC(=O)N/C(C#CF)=C(/N)O | CC(=O)NC(=C=CF)C(=N)O | 125 | -63
CC(=C=C=O)C1CCN1 | C=C(C#CO)C1CCN1 | 328 | 81
C=CC1=CCSCO1 | C/C=C1\C=CSCO1 | 346 | -6